Calculated reactions, lowest barriers found (electronic energies, gas phase; reactants and products apart; closed-shell steps only)

reaction, barrier, reaction energy (eV)
C[C@@](N)(O)[C@]1(C)CC=N1>>C=C/N=C(\C)C(C)(N)O,1.68 ± 0.03,-0.19 ± 0.03
C[C@@](N)(O)[C@]1(C)CC=N1>>C[C@@]12C[C@@H](N1)O[C@@]2(C)N,2.27 ± 0.03,0.10 ± 0.03
C[C@@](N)(O)[C@]1(C)CC=N1>>CC(=N)C1(C)CC=N1.O,2.30 ± 0.03,0.62 ± 0.03
C[C@@](N)(O)[C@]1(C)CC=N1>>CC(N)=O.CC1=[NH+][CH-]C1,2.37 ± 0.03,1.92 ± 0.03
C[C@@](N)(O)[C@]1(C)CC=N1>>C[C@]1(O)N[C@H]2C[C@]1(C)N2,2.68 ± 0.03,0.11 ± 0.03
C[C@@](N)(O)[C@]1(C)CC=N1>>C=C(N)O.CC1=NCC1,2.82 ± 0.03,1.02 ± 0.03
C[C@@](N)(O)[C@]1(C)CC=N1>>C.CC1(C(=N)O)CC=N1,4.36 ± 0.03,0.41 ± 0.03
C=C(N=O)/C(C)=N/C>>C/N=C(\C)C1=NOC1,1.32 ± 0.02,-0.28 ± 0.02
C=C(N=O)/C(C)=N/C>>CC1=C(N=O)CN1C,1.61 ± 0.03,0.34 ± 0.02
C=C(N=O)/C(C)=N/C>>C=[N+]=C(C)C(=C)[N-]O,2.80 ± 0.03,1.41 ± 0.09
C[BH2-]/[NH+]=C(/C)Br>>CBNC(C)Br,1.09 ± 0.02,-1.69 ± 0.02
C[BH2-]/[NH+]=C(/C)Br>>B/N=C(/C)Br.C,1.81 ± 0.02,0.33 ± 0.02
C[BH2-]/[NH+]=C(/C)Br>>Br.C[BH-]1[NH+]=C1C,3.14 ± 0.09,0.78 ± 0.02
CC(NS)SN.NC1(S)C=CC1>>C[C@@H](NS[C@H]1C[C@](N)(S)C1)SN,1.46 ± 0.04,-1.31 ± 0.04
CC(NS)SN.NC1(S)C=CC1>>C[C@@H](NS[C@H]1CC[C@]1(N)S)SN,1.56 ± 0.04,-1.39 ± 0.04
C=C([O-])c1ccco1>>O=C1C/C1=C\C=C/[O-],2.57 ± 0.02,0.85 ± 0.02
C=C([O-])c1ccco1>>[O-]C1=C2OC=CC2C1,2.57 ± 0.01,1.55 ± 0.01
C=C([O-])c1ccco1>>[O-]C1=C2C=CC(C1)O2,2.93 ± 0.01,1.86 ± 0.01
C=C([O-])c1ccco1>>CC(=O)c1cc[c-]o1,4.01 ± 0.02,0.62 ± 0.01
C=C([O-])c1ccco1>>[O-]/C=C\c1ccco1,4.23 ± 0.02,-0.33 ± 0.02
C=C([O-])c1ccco1>>[O-]C1=C2O[C@@H]3[C@H](C1)[C@H]23,4.75 ± 0.09,3.08 ± 0.01
N[C@@](O)(Cl)C1=C[C@H](O)CC1>>Cl.NC(=O)C1=CC(O)CC1,0.26 ± 0.03,-0.28 ± 0.03
N[C@@](O)(Cl)C1=C[C@H](O)CC1>>Cl.N=C(O)C1=CC(O)CC1,0.56 ± 0.03,0.23 ± 0.03
N[C@@](O)(Cl)C1=C[C@H](O)CC1>>N=C(Cl)C1=CC(O)CC1.O,2.70 ± 0.03,0.35 ± 0.03
N[C@@](O)(Cl)C1=C[C@H](O)CC1>>NC(O)(Cl)C1=CCC=C1.O,2.82 ± 0.03,0.38 ± 0.03
N[C@@](O)(Cl)C1=C[C@H](O)CC1>>N[C@@](O)(Cl)[C@@H]1CC[C@H]2O[C@@H]12,3.16 ± 0.03,0.41 ± 0.03
N[C@@](O)(Cl)C1=C[C@H](O)CC1>>C=C(CCC=O)C(N)(O)Cl,3.28 ± 0.09,0.41 ± 0.03